Loss of methane, calculated barrier (electronic energies, gas phase; closed-shell steps only)

(barrier; kJ/mol)
[BH3-][O+](C)CS | BOCS.C | 263 ± 2
CCPC#CC#CO | C.C=PC#CC#CO | 382 ± 9
CC/C(P)=C(\S)C(C)N | C.C=C(P)C(=S)C(C)N | 290 ± 3
CCNSC(C)OC | C.C=NSC(C)OC | 442 ± 2
CC(C)C1(C)CCC(=C=N)N1 | C.CC(C)C1=CCC(=C=N)N1 | 418 ± 3
CC1(S)B(N)CC=C1S | C.N[B-]1=CC=C(S)C1=[SH+] | 311 ± 9